Easiest reactions found, calculated (gas phase, no zero-point energy; reactants and products apart; closed-shell steps only; from a machine-learned potential, ±0.6 kcal/mol)

{
  "reactant": "CC(C)(C)[BH-]1C[SH+]1",
  "reactions_kcal_mol": [
    {
      "product": "BC(C)(C)C.C=S",
      "barrier": 41,
      "reaction_energy": 43
    },
    {
      "product": "CB(S)C(C)(C)C",
      "barrier": 42,
      "reaction_energy": -30
    },
    {
      "product": "CC(C)(C)CBS",
      "barrier": 45,
      "reaction_energy": -22
    }
  ]
}

* * *

{
  "reactant": "NCCN1OC23C[PH]2=C13",
  "reactions_kcal_mol": [
    {
      "product": "NCC/N=C1/PCC1=O",
      "barrier": 7,
      "reaction_energy": -87
    },
    {
      "product": "NCC/N=C1\\PCC1=O",
      "barrier": 8,
      "reaction_energy": -87
    },
    {
      "product": "C=C1ON(CCN)C1=P",
      "barrier": 25,
      "reaction_energy": -32
    }
  ]
}

* * *

{
  "reactant": "CC(O[N+](=O)[O-])OC(F)(F)F",
  "reactions_kcal_mol": [
    {
      "product": "CC(=O)OC(F)(F)F.O=NO",
      "barrier": 44,
      "reaction_energy": -33
    },
    {
      "product": "C=COC(F)(F)F.O=[N+]([O-])O",
      "barrier": 48,
      "reaction_energy": 21
    }
  ]
}

* * *

{
  "reactant": "C=C1OC1S.CCONC#N",
  "reactions_kcal_mol": [
    {
      "product": "CCON=C=NC[C@H]1O[C@H]1S",
      "barrier": 38,
      "reaction_energy": -18,
      "type": "addition"
    },
    {
      "product": "C=C1OC1SN[C]NOCC",
      "barrier": 45,
      "reaction_energy": 12,
      "type": "addition"
    }
  ]
}

* * *

{
  "reactant": "NC(F)C1CC1",
  "reactions_kcal_mol": [
    {
      "product": "F.N=CC1CC1",
      "barrier": 43,
      "reaction_energy": 15,
      "type": "loss of hydrogen fluoride"
    },
    {
      "product": "F.NC=C1CC1",
      "barrier": 53,
      "reaction_energy": 29,
      "type": "loss of hydrogen fluoride"
    },
    {
      "product": "N/C=C\\CCF",
      "barrier": 73,
      "reaction_energy": -1
    },
    {
      "product": "C1CC1.N=CF",
      "barrier": 104,
      "reaction_energy": 22
    }
  ]
}

* * *

{
  "reactant": "CC1=NC(C)N1.C[SiH2]CC=S",
  "reactions_kcal_mol": [
    {
      "product": "C[SiH2]/C=C/S[C@@]1(C)N[C@H](C)N1",
      "barrier": 19,
      "reaction_energy": -11,
      "type": "addition"
    }
  ]
}

* * *

{
  "reactant": "C#CC(C=O)C(=O)CF",
  "reactions_kcal_mol": [
    {
      "product": "C=C=CC(=O)CF.[C-]#[O+]",
      "barrier": 43,
      "reaction_energy": -6,
      "type": "loss of carbon monoxide"
    },
    {
      "product": "O=CC=C=CC(=O)CF",
      "barrier": 50,
      "reaction_energy": -9,
      "type": "[1,3] shift of a group"
    },
    {
      "product": "O=C(CF)c1ccoc1",
      "barrier": 54,
      "reaction_energy": -38
    },
    {
      "product": "C#C/C(C=O)=C(/O)CF",
      "barrier": 55,
      "reaction_energy": -8,
      "type": "[1,3] hydrogen shift"
    },
    {
      "product": "C#C/C(=C/O)C(=O)CF",
      "barrier": 58,
      "reaction_energy": -10,
      "type": "[1,3] hydrogen shift"
    },
    {
      "product": "O=C(CF)C1=C=COC1",
      "barrier": 60,
      "reaction_energy": 29
    },
    {
      "product": "C#C[C@H]1/C(=C/F)O[C@H]1O",
      "barrier": 63,
      "reaction_energy": 21
    },
    {
      "product": "C#CC(C=O)/C(O)=C\\F",
      "barrier": 73,
      "reaction_energy": 10,
      "type": "[1,3] hydrogen shift"
    }
  ]
}

* * *

{
  "reactant": "CC(C)(C)CCO[N+](=O)[O-]",
  "reactions_kcal_mol": [
    {
      "product": "CC(C)(C)CC=O.O=NO",
      "barrier": 48,
      "reaction_energy": -18
    },
    {
      "product": "C=CC(C)(C)C.O=[N+]([O-])O",
      "barrier": 48,
      "reaction_energy": 17
    }
  ]
}